Isomers, calculated energies in kcal/mol (gas phase, electronic energies; best shapes found; ±0.5 kcal/mol)

| isomer | energy |
|---|---|
| BC1=CSCC1O | 0.0 |
| B/C(C=S)=C(/C)O | 7.5 |
| B/C(C=O)=C/SC | 11.7 |
| O[BH2-]C1=CC[S+]=C1 | 12.2 |
| [BH2-]1[O+]2[C@H]3CSC[C@@]132 | 19.9 |
| [BH2-]1C2C3C[S+]1C2O3 | 21.0 |
| BC(C=S)C(=C)O | 25.7 |

---

| isomer | energy |
|---|---|
| CNSC1=C(Br)C(C)OCC1 | 0.0 |
| C/C=C(\Br)C(CC=O)SNC | 5.0 |
| C=C/C(SNC)=C(/Br)C(C)O | 14.4 |
| C=C/C(Br)=C(\CCO)SNC | 14.4 |

---

| isomer | energy |
|---|---|
| N#CC[C@@H]1C[C@@H]1Cl | 0.0 |
| ClC/C=C\C1=NC1 | 30.3 |
| Cl[C@H]1C[C@H]1C1=NC1 | 39.6 |
| CC(Cl)/C=C1C=N\1 | 41.4 |
| ClCC/C=C1C=N\1 | 43.5 |

---

| isomer | energy |
|---|---|
| CCC(=S)/C(F)=C(/C)N | 0.0 |
| CS/C(C)=C(\F)C(C)=N | 12.8 |
| CS/C(C)=C(/F)C(C)=N | 13.5 |
| C=C(SC)/C(F)=C(/C)N | 14.5 |
| CSC1=C(F)C(C)(N)C1 | 23.8 |